Lowest calculated barriers found (electronic energies, gas phase; products apart; machine-learned potential, ±0.4 kcal/mol)

# C[C@@H]1C(=O)[C@@H]2[C@H]1[C@]2(C)O

| product | barrier (kcal/mol) | reaction energy (kcal/mol) |
|---|---|---|
| C/C=C/C(C)(O)C=C=O | 22.7 | -4.2 |
| CC(=O)[C@@H]1CC(=O)[C@H]1C | 36.7 | -21.7 |
| CC(=O)[C@@H]1C=C(O)[C@H]1C | 40.3 | -6.9 |
| C=C1[C@@H]2C(=O)[C@@H](C)[C@H]12.O | 75.1 | 24.1 |